Calculated reactions (gas phase, electronic energies; reactants and products apart; closed-shell steps only; machine-learned potential)

CO[C@](C)(F)[C@@H:1]1C=C[CH2:2]1>>COC(C)(F)/[CH:1]=C/C=[CH2:2]
broken C1–C2
barrier 35 ± 1 kcal/mol, ΔE -11 ± 1 kcal/mol

CO[C@:1]([C@@H]1C=CC1)([CH3:2])[F:3]>>CO[C:1](C1C=CC1)=[CH2:2].[FH:3]
broken C1–F3, C2–H4; formed F3–H4
barrier 51 ± 1 kcal/mol, ΔE 19 ± 1 kcal/mol

CO[C@:1](C)([F:2])[C@@H:3]1C=CC1>>CO/[C:1](C)=[C:3]1\C=CC1.[FH:2]
broken C1–F2, C3–H4; formed F2–H4
barrier 52 ± 1 kcal/mol, ΔE 21 ± 1 kcal/mol

CO[C@@:1](F)([CH3:2])[C@@H:3]1C=[CH:4]C1>>C1=[CH:3]C[CH2:4]1.CO[C:1](F)=[CH2:2]
broken C1–C3, C2–H5; formed C4–H5
barrier 70 ± 1 kcal/mol, ΔE 30 ± 1 kcal/mol

C[C@](F)(O[CH3:1])[C@H:2]1CC=[CH:3]1>>C[C@]1(F)O[CH2:1][C@@H:2]1CC=[CH2:3]
broken C1–H4, C2–C3; formed C1–C2, C3–H4
barrier 84 ± 2 kcal/mol, ΔE -10 ± 1 kcal/mol

COC(C(=O)[SiH3:3])C(/N=[CH:1]/C)=[O:2]>>COC1C(=O)[SiH2:3][O:2]/C1=N\[CH2:1]C
broken Si3–H4; formed C1–H4, O2–Si3
barrier 41 ± 1 kcal/mol, ΔE -29 ± 1 kcal/mol

COC(/C(Cl)=C(/O)[CH3:2])=[O:1]>>CO/C(=C(\Cl)C(O)=[CH2:2])[OH:1]
broken C2–H3; formed O1–H3
barrier 40 ± 1 kcal/mol, ΔE 28 ± 1 kcal/mol

COC(/C(Cl)=[C:2](\C)O)=[O:1]>>COC1=C(Cl)[C:2](C)(O)[O:1]1
formed O1–C2
barrier 50 ± 1 kcal/mol, ΔE 40 ± 1 kcal/mol

C/[C:4](O)=C(/Cl)[C:3](=O)[O:2][CH3:1]>>C[CH:4](O)C(Cl)=[C:3]=O.[CH2:1]=[O:2]
broken C1–H5, O2–C3; formed C4–H5
barrier 78 ± 1 kcal/mol, ΔE 49 ± 1 kcal/mol

COC(=O)/C(Cl)=[C:1](\[CH3:2])[OH:3]>>COC(=O)C(Cl)=[C:1]=[CH2:2].[OH2:3]
broken C1–O3, C2–H4; formed O3–H4
barrier 88 ± 1 kcal/mol, ΔE 38 ± 1 kcal/mol

COC(=O)/C(Cl)=[C:1](\[CH3:2])[OH:3]>>COC(=O)C(Cl)=[C:1]=[O:3].[CH4:2]
broken C1–C2, O3–H4; formed C2–H4
barrier 97 ± 1 kcal/mol, ΔE 24 ± 1 kcal/mol

C=[C:1]=C[CH2:2]ON.NC1(N)C[CH:4]=[CH:3]1>>C=[C:1](/C=[CH:2]/ON)[CH:3]1C(N)(N)C[CH2:4]1
broken C2–H5; formed C1–C3, H5–C4
barrier 30 ± 1 kcal/mol, ΔE -47 ± 1 kcal/mol

C=[C:1]=C[CH2:2]ON.NC1(N)C[CH:4]=[CH:3]1>>C=[C:1](/C=[CH:2]\ON)[CH:4]1CC(N)(N)[CH2:3]1
broken C2–H5; formed C1–C4, H5–C3
barrier 30 ± 1 kcal/mol, ΔE -47 ± 1 kcal/mol

C=C[C:1](C)(/C=[CH:2]/C)[NH:3][CH3:4]>>C=C/[C:1](C)=C/[CH2:2]C.[NH:3]=[CH2:4]
broken C1–N3, C4–H5; formed C2–H5
barrier 47 ± 1 kcal/mol, ΔE 11 ± 1 kcal/mol

CN[C:2](C)(C=[CH2:1])/[CH:3]=[CH:4]/C>>CN/[C:2](C)=C\[CH3:1].C[C:4]#[CH:3]
broken C2–C3, C4–H5; formed C1–H5
barrier 70 ± 1 kcal/mol, ΔE 28 ± 1 kcal/mol

CN[C:3](C)(/C=[CH:4]/C)[CH:2]=[CH2:1]>>CN/[C:3](C)=C\[CH2:4]C.[CH:1]#[CH:2]
broken C1–H5, C2–C3; formed C4–H5
barrier 73 ± 1 kcal/mol, ΔE 34 ± 1 kcal/mol

CNC(C)(/C=[CH:3]/C)[CH:2]=[CH2:1]>>CNC1(C)C=[C:3](C)[CH2:1][CH2:2]1
broken C3–H4; formed C1–C3, C2–H4
barrier 102 ± 1 kcal/mol, ΔE -22 ± 1 kcal/mol

C[C@]1(NO)C[C@@H:1]2[CH2:2][C@@H:3]2C1>>CC1(NO)C[CH2:1][C:3](=[CH2:2])C1
broken C1–C2, C3–H4; formed C1–H4
barrier 66 ± 2 kcal/mol, ΔE -8 ± 1 kcal/mol

C[C@]1(NO)C[C@@H:1]2[CH2:2][C@@H:3]2C1>>CC1(NO)C[C:1]([CH3:2])=[CH:3]C1
broken C1–H4, C2–C3; formed C2–H4
barrier 69 ± 2 kcal/mol, ΔE -11 ± 1 kcal/mol

C[C@@:1]1([NH:2]O)C[C@H]2C[C@H]2[CH2:3]1>>C[C:1]1=[CH:3][C@@H]2C[C@@H]2C1.O[NH2:2]
broken C1–N2, C3–H4; formed N2–H4
barrier 72 ± 1 kcal/mol, ΔE 19 ± 1 kcal/mol

C[C@@:1]1([NH:2]O)C[C@H]2C[C@H]2[CH2:3]1>>C/[C:1](C[C@H]1C[C@H]1[CH3:3])=[N:2]\O
broken C1–C3, N2–H4; formed C3–H4
barrier 95 ± 1 kcal/mol, ΔE 1 ± 1 kcal/mol

C[C@]1(NO)C[C@@H:1]2[CH2:2][C@@H:3]2C1>>CC1(NO)C[CH:1]=[CH:2][CH2:3]C1
broken C1–C3, C2–H4; formed C3–H4
barrier 97 ± 1 kcal/mol, ΔE -12 ± 1 kcal/mol